Calculated reactions (gas phase, electronic energies; from a machine-learned potential)

C/C=C/CC([NH2:1])[SH:2]>>C/C=C/CC([NH3+:1])[S-:2]
broken S2–H3; formed N1–H3
barrier 32 ± 1 kcal/mol

C/[CH:1]=C/[CH2:2][CH:3](N)[SH:4]>>C[CH2:1]C=[CH2:2].N[CH:3]=[S:4]
broken C2–C3, S4–H5; formed C1–H5
barrier 40 ± 1 kcal/mol

C/C=C/C[CH:1]([NH2:2])[SH:3]>>C/C=C/C[CH:1]=[NH:2].[SH2:3]
broken C1–S3, N2–H4; formed S3–H4
barrier 40 ± 1 kcal/mol

C/[CH:1]=C/[CH2:2][CH:3](S)[NH2:4]>>C[CH2:1]C=[CH2:2].S[CH:3]=[NH:4]
broken C2–C3, N4–H5; formed C1–H5
barrier 56 ± 1 kcal/mol

C/[CH:1]=[CH:2]/CC(N)[SH:3]>>C[C@H:1]1[CH2:2]C[C@H](N)[S:3]1
broken S3–H4; formed C1–S3, C2–H4
barrier 57 ± 1 kcal/mol

C/[CH:1]=[CH:2]/CC(N)[SH:3]>>C[C@@H:1]1[CH2:2]C[C@H](N)[S:3]1
broken S3–H4; formed C1–S3, C2–H4
barrier 58 ± 2 kcal/mol

C[CH:1]1[CH2:2][B:3](O)SS[NH:4]1>>C[CH:1]=[CH2:2].O[B:3]1SS[NH:4]1
broken C1–N4, C2–B3; formed B3–N4
barrier 53 ± 1 kcal/mol

C[CH:1]1[CH2:2]B(O)SS[NH:3]1>>C/[CH:1]=[N:3]\SSB(O)[CH3:2]
broken C1–C2, N3–H4; formed C2–H4
barrier 73 ± 1 kcal/mol

OB1C[CH:2]([CH3:1])[NH:3]SS1>>OB(C[CH:2]=[CH2:1])SS[NH2:3]
broken C1–H4, C2–N3; formed N3–H4
barrier 78 ± 1 kcal/mol

OB1C[CH:2]([CH3:1])[NH:4][S:3]S1>>OB1C[CH:2]([NH:4][CH3:1])[S:3]S1
broken C1–C2, S3–N4; formed C1–N4, C2–S3
barrier 92 ± 1 kcal/mol